Lowest calculated barriers found (gas phase, no zero-point energy; products apart; closed-shell steps only; from a machine-learned potential, ±0.6 kcal/mol)

reaction, reaction energy, barrier (kcal/mol)
C[C@H]1C[C@@H](N)CN1N>>CC1C=CCN1N.N  16.6  70.5
C[C@H]1C[C@@H](N)CN1N>>C[C@H]1C[C@@H]([NH3+])[CH-]N1N  69.8  73.4
C[C@H]1C[C@@H](N)CN1N>>C[C@H]1C[C@@H](N)C=N1.N  -12.6  74.3
C[C@H]1C[C@@H](N)CN1N>>CC(CC=N)N(C)N  14.4  99.0
C[C@H]1C[C@@H](N)CN1N>>CC(C)N(N)CC=N  15.6  102.2